Computed activation energies (electronic energies, gas phase; relative to separate molecules; closed-shell steps only)

Reactant: C/C=N\CN(C)S
Product: C=CNC[NH+](C)[S-]
Barrier: 188 ± 2 kJ/mol

Reactant: C/C=N\CN(C)S
Product: C=CN=C.CNS
Barrier: 192 ± 2 kJ/mol

Reactant: C/C=N\CN(C)S
Product: C/C=N/S.C=NC
Barrier: 232 ± 2 kJ/mol

Reactant: C/C=N\CN(C)S
Product: CCN1CN(C)S1
Barrier: 366 ± 2 kJ/mol

---

Reactant: C=COC(C)(O)CCN
Product: CC(=O)CCN.CC=O
Barrier: 145 ± 3 kJ/mol

Reactant: C=COC(C)(O)CCN
Product: C=C(O)CCN.CC=O
Barrier: 176 ± 3 kJ/mol

Reactant: C=COC(C)(O)CCN
Product: C=CO.CC(=O)CCN
Barrier: 196 ± 3 kJ/mol

Reactant: C=COC(C)(O)CCN
Product: C=C(O)CCN.C=CO
Barrier: 255 ± 3 kJ/mol

Reactant: C=COC(C)(O)CCN
Product: C=COC(=C)CCN.O
Barrier: 323 ± 3 kJ/mol

---

Reactant: CC1=NCC(=O)OC1=O
Product: C=NC(C)=C=O.O=C=O
Barrier: 233 ± 3 kJ/mol

Reactant: CC1=NCC(=O)OC1=O
Product: C/C(=N/C=C=O)C(=O)O
Barrier: 259 ± 3 kJ/mol

Reactant: CC1=NCC(=O)OC1=O
Product: Cc1ncc(O)oc1=O
Barrier: 289 ± 3 kJ/mol

Reactant: CC1=NCC(=O)OC1=O
Product: C=C1NCC(=O)OC1=O
Barrier: 301 ± 3 kJ/mol

Reactant: CC1=NCC(=O)OC1=O
Product: CC#[N+]/C=C\[O-].O=C=O
Barrier: 323 ± 3 kJ/mol

---

Reactant: CC(=N)C(C)=O.O=CC12C=C1O2
Product: CC(=O)[C@@]1(C)N[C@@]12C=C(C=O)O2
Barrier: 0 ± 4 kJ/mol

---

Reactant: C=NCC1(C)CCOCC1=O
Product: C=C1CCOCC1=O.C=NC
Barrier: 225 ± 3 kJ/mol

Reactant: C=NCC1(C)CCOCC1=O
Product: C=N/C=C(\C)CCOCC=O
Barrier: 298 ± 3 kJ/mol

Reactant: C=NCC1(C)CCOCC1=O
Product: C=NCC1(C)CCOC=C1O
Barrier: 298 ± 3 kJ/mol

Reactant: C=NCC1(C)CCOCC1=O
Product: C=NCC(=C)CCOCC=O
Barrier: 356 ± 4 kJ/mol

Reactant: C=NCC1(C)CCOCC1=O
Product: C=NC/C(C)=C\COCC=O
Barrier: 364 ± 3 kJ/mol

Reactant: C=NCC1(C)CCOCC1=O
Product: C=NCC(C)(CC)C(=O)C=O
Barrier: 379 ± 9 kJ/mol

---

Reactant: F[SiH]1CC1
Product: C=[Si](C)F
Barrier: 271 ± 9 kJ/mol

Reactant: F[SiH]1CC1
Product: C/C=[SiH]/F
Barrier: 315 ± 8 kJ/mol

---

Reactant: C/N=C1/CC=C=CO1
Product: C#CC=C.CN=C=O
Barrier: 142 ± 2 kJ/mol

Reactant: C/N=C1/CC=C=CO1
Product: CNC1=CC=C=CO1
Barrier: 254 ± 2 kJ/mol

Reactant: C/N=C1/CC=C=CO1
Product: C=C=CCC(=O)N=C
Barrier: 278 ± 9 kJ/mol

---

Reactant: C[C@@]12CC[C@@H]1C2
Product: C=CCC(=C)C
Barrier: 223 ± 9 kJ/mol

Reactant: C[C@@]12CC[C@@H]1C2
Product: C=C1CCCC1
Barrier: 255 ± 8 kJ/mol

Reactant: C[C@@]12CC[C@@H]1C2
Product: C=C1CCC1C
Barrier: 282 ± 9 kJ/mol

---

Reactant: C=C(Cl)C#CN(C)/C=C/C
Product: C#CC#CN(C)/C=C/C.Cl
Barrier: 222 ± 3 kJ/mol

Reactant: C=C(Cl)C#CN(C)/C=C/C
Product: C/C=[C-]/[N+](C)=C=C=C(C)Cl
Barrier: 322 ± 3 kJ/mol

---

Reactant: CNOC(C)(N)/C=C(/C)F
Product: CC(=N)/C=C(/C)F.C[NH2+][O-]
Barrier: 128 ± 3 kJ/mol

Reactant: CNOC(C)(N)/C=C(/C)F
Product: C=C(F)/C=C(\C)ONC.N
Barrier: 307 ± 3 kJ/mol

---

Reactant: C/N=C/N(CN)CF
Product: C=N.CN/C=N/CF
Barrier: 160 ± 2 kJ/mol

Reactant: C/N=C/N(CN)CF
Product: CN(/C=N/CF)CN
Barrier: 254 ± 2 kJ/mol

---

Reactant: C[C@@]12BN[C@@H]1SCO2
Product: CC12C=[NH+][BH-]1SCO2
Barrier: 135 ± 2 kJ/mol

Reactant: C[C@@]12BN[C@@H]1SCO2
Product: CC1=[BH-][NH+]=CSCO1
Barrier: 201 ± 9 kJ/mol

Reactant: C[C@@]12BN[C@@H]1SCO2
Product: C=C1BNCSCO1
Barrier: 337 ± 3 kJ/mol

Reactant: C[C@@]12BN[C@@H]1SCO2
Product: B=N[C@@H]1SCO[C@H]1C
Barrier: 353 ± 2 kJ/mol